Substitution at carbon, calculated reaction energy and barrier (gas phase, no zero-point energy; relative to the pair in contact; products in contact; closed-shell steps only; ±3 kJ/mol)

(reaction energy, barrier; kJ/mol)
C#CS(C)(=O)=O.C=[N+]([O-])[O-] → C#CS(=O)[O-].C=[N+]([O-])OC: 54, 151
C=[N+]([O-])[O-].CC(=O)OC1=CC(=O)OC1=O → CC(=O)C[N+](=O)[O-].O=C1C=C([O-])C(=O)O1: -96, 32
C=[N+]([O-])[O-].CN(C)/C=C/CCO → CC[N+](=O)[O-].C[N-]/C=C/CCO: 23, 344
CC#N.CSCN=C=[N-] → CN=C=NCSC.[C-]#N: 136, 220
C=[N+]([O-])[O-].COC=C=O → C=[N+]([O-])OC.O=C=C[O-]: 80, 140
C=[N+]([O-])[O-].CC(=O)OC1=CC(=O)OC1=O → C=[N+]([O-])OC(C)=O.O=C1C=C([O-])C(=O)O1: -53, 12